Loss of acetylene, calculated (gas phase, no zero-point energy; products apart; closed-shell steps only)

barrier, reaction energy in kcal/mol
C=CC1C=CC1 → C#C.C1=CCC1: 74.5 ± 0.2, 39.7 ± 0.3
C#CC(C)NC → C#C.C/C=N/C: 66.9 ± 0.4, 17.6 ± 0.4
C#CC(C)NC → C#C.C/C=N\C: 66.3 ± 0.4, 21.2 ± 0.4
C#CC(P)OC → C#C.COC=P: 85.6 ± 0.4, 16.8 ± 0.4
C=CC1C=C(C(C)C)C1 → C#C.CC(C)C1C=CC1: 76.9 ± 0.4, 42.3 ± 0.4
C=CCC1=CCC1 → C#C.C=C1CCC1: 71.2 ± 0.4, 37.9 ± 0.3
C=CC(S)C=S → C#C.S/C=C\S: 62.1 ± 0.4, 37.8 ± 0.4
C=CN/C(C)=C(\C)N → C#C.CC(=N)C(C)N: 71.8 ± 0.6, 35.6 ± 0.6
C=CC1C=C(C(C)=O)C1 → C#C.CC(=O)C1C=CC1: 76.5 ± 0.4, 43.4 ± 0.4
C#CCC1=CCC1 → C#C.C=C1C=CC1: 82.7 ± 0.4, 27.9 ± 0.3
C=CCC(=O)C(C)(Br)N=C → C#C.C=NC(C)(Br)C(=C)O: 79.3 ± 0.7, 48.8 ± 0.7
C=CCC1=CC(F)C1 → C#C.C=C1CC(F)C1: 71.3 ± 0.6, 36.7 ± 0.6